Computed reactions, easiest found (electronic energies, gas phase; products apart; closed-shell steps only)

product, barrier, reaction energy (kcal/mol)

Start: CP(C)CC(=O)/C=C/O
CP(C)CC(=O)CC=O	58.5 ± 0.6	-2.8 ± 0.6
CP(C)CC(O)=C=CO	63.6 ± 0.6	+29.1 ± 0.6
CP(C)/C=C(O)/C=C/O	64.6 ± 0.6	+6.7 ± 0.6
Start: C=CCC(=O)/C=C(\O)C(F)(F)F
C=CC/C(O)=C/C(=O)C(F)(F)F	3.6 ± 0.8	-0.4 ± 0.8
C=CCC(O)(C=C=O)C(F)(F)F	49.2 ± 0.8	+13.3 ± 0.8
C=C[C@H]1C(=O)[C@H]1[C@@H](O)C(F)(F)F	83.3 ± 2.2	+34.1 ± 0.8
Start: O=C(/C=C\O)CF
O=C/C=C(\O)CF	4.2 ± 0.5	+1.0 ± 0.5
CF.O=C=CC=O	68.4 ± 0.5	+26.0 ± 0.5
O/C=C\C(O)=C/F	69.6 ± 0.5	+19.2 ± 0.5
OC=C=C(O)CF	81.7 ± 0.5	+36.8 ± 0.5
O=C(F)C/C=C\O	108.5 ± 0.5	-6.1 ± 0.5
Start: C#CCC(=O)/C=C\O
C#CC/C(O)=C/C=O	3.8 ± 0.3	+0.4 ± 0.3
O=CC1C=CCC1=O	67.2 ± 0.4	-26.0 ± 0.3
C#CC=C=O.C=CO	80.0 ± 0.3	+39.0 ± 0.3
Start: C=CCCC(=O)/C=C(\O)C(=C)C
C=CCC/C(O)=C/C(=O)C(=C)C	4.3 ± 0.5	+1.1 ± 0.5
Start: CC(=O)/C=C(\O)C=O
C/C(O)=C/C(=O)C=O	7.2 ± 0.3	+0.1 ± 0.3
C.O=C=CC(=O)C=O	67.9 ± 0.3	+21.9 ± 0.3